Easiest reactions found, calculated (electronic energies, gas phase; products apart, ions in contact)

{
  "reactant": "COC[OH+]CSC",
  "reactions_kj_mol": [
    {
      "product": "COC[S+](C)CO",
      "reaction_energy": -73,
      "barrier": 25,
      "error": 2,
      "type": "[1,3] shift of a group"
    },
    {
      "product": "COCOC[SH+]C",
      "reaction_energy": -43,
      "barrier": 68,
      "error": 2,
      "type": "[1,3] hydrogen shift"
    },
    {
      "product": "C=O.C[S+](C)CO",
      "reaction_energy": -101,
      "barrier": 211,
      "error": 2,
      "type": "loss of formaldehyde"
    },
    {
      "product": "C=O.C[OH+]CSC",
      "reaction_energy": 24,
      "barrier": 241,
      "error": 2,
      "type": "loss of formaldehyde"
    }
  ]
}


{
  "reactant": "CC(=N)NC1CCS1",
  "reactions_kj_mol": [
    {
      "product": "CC(=N)/N=C/CCS",
      "reaction_energy": 14,
      "barrier": 167,
      "error": 2
    },
    {
      "product": "C=C.CC(=N)NC=S",
      "reaction_energy": 80,
      "barrier": 237,
      "error": 9,
      "type": "retro-[2+2] cycloaddition"
    },
    {
      "product": "CC#N.NC1CCS1",
      "reaction_energy": 42,
      "barrier": 282,
      "error": 2
    },
    {
      "product": "CCS/C=N/C(C)=N",
      "reaction_energy": -4,
      "barrier": 390,
      "error": 2
    },
    {
      "product": "CCS/C=N\\C(C)=N",
      "reaction_energy": 8,
      "barrier": 396,
      "error": 2
    }
  ]
}


{
  "reactant": "N#COC1(F)OCCN1N",
  "reactions_kj_mol": [
    {
      "product": "N#CNN1CCOC1(O)F",
      "reaction_energy": -40,
      "barrier": 187,
      "error": 3
    },
    {
      "product": "N=C1NN2CCOC2(F)O1",
      "reaction_energy": -92,
      "barrier": 252,
      "error": 3
    }
  ]
}